Isomers, calculated energies in kcal/mol (gas phase, electronic energies; best shapes found; from a machine-learned potential, ±0.6 kcal/mol)

isomer,energy
CC1=CO[C@]12[BH2-][C@@]2(C)C(N)=[NH2+],0
C=C([BH2-]C1=C(C)CO1)C(N)=[NH2+],1
C=C([BH2-]C1=[O+]CC1C)C(=N)N,3

isomer,energy
CC(N)NC#CO,0
C/C(N)=[NH+]\[C-]=C\O,8
CC([NH3+])N=C=[C-]O,44

isomer,energy
N#COC(=S)CC=O,0
O/N=C1\C=CC(=S)O1,7
O=NC1=CCC(=S)O1,33
S=C1CC2ON=C2O1,51
SC1=CC2ON=C2O1,63

isomer,energy
O=C(O)/C(CS)=N\C=C(O)O,0
O=C1SC/C1=N/CC(O)(O)O,3
O=C=C1CSC(C(O)(O)O)N1,16
O=C=C(CS)/N=C/C(O)(O)O,24